Isomers by computed energy, kcal/mol (electronic energies, gas phase; best shapes found)

CC#CC(C)(PC)C(=O)CN  0.0
CC#C[C@]1(C)[C@H](ON)CP1C  41.5 ± 0.8
C=C(ON)C(C)(C#CC)PC  50.5 ± 0.8

NC1=N[C@H]2CC[C@@]2(F)O1  0.0
N=C/N=C\CCC(=O)F  3.0 ± 0.6
N/C=N/[C@H]1C[C@H]1C(=O)F  5.6 ± 0.6
N=CNC1CC=C(F)O1  14.6 ± 0.6
NC1N=CCC=C(F)O1  18.5 ± 0.6
N=C/N=C\C/C=C(\O)F  24.2 ± 0.6

C=C(/C(C)=N/C)C(C)F  0.0
C/N=C(\C)[C@]1(C)C[C@H]1F  12.0 ± 0.6
C/N=C1\C[C@]1(C)[C@@H](C)F  20.2 ± 0.6

CC(C)C(C)N(C=O)CCBr  0.0
C[C@H]1C[C@H](O)N(CCBr)[C@@H]1C  6.4 ± 0.8
C[C@@H](CC=O)[C@@H](C)NCCBr  17.5 ± 0.8
CC1CC(O)[NH+](C[CH-]Br)C1C  54.4 ± 0.8

C[C@H](C=N)[C@@H](F)C(N)=O  0.0
CC(N)/C=C(/F)C(N)=O  5.1 ± 0.6
C[C@@H]1[C@@H](N)[C@@]1(F)C(N)=O  9.7 ± 0.6
C[C@H]1C(F)=C(N)O[C@@H]1N  18.5 ± 0.6
CC(C=N)/C(F)=C(/N)O  26.7 ± 0.6

CC[C@H]1BO[C@@H](C)C1  0.0
C/C=C/C(BO)CC  8.3 ± 0.6
CC[C@H]1C[C@@H](C)B1O  8.4 ± 0.6
CC[C@H]1CC[C@@H]1BO  13.9 ± 0.6

C=COBNC=O  0.0
C=NBOC(C)=O  2.5 ± 0.5
C/C=N\BOC=O  2.5 ± 0.5
CC1OBN=CO1  3.6 ± 0.5
C=COB/N=C\O  16.0 ± 0.5
CC1=[O+]C=N[BH2-]O1  29.1 ± 0.5
BOC(C)OC#N  43.6 ± 0.5

CC1(F)CO/C(=C/O)C1  0.0
CO[C@H]1C=C(F)C[C@@H]1O  6.9 ± 0.7
CO[C@@]1(C=O)C[C@@H](F)C1  15.4 ± 0.7
CO[C@]1(C=O)C[C@]1(C)F  21.2 ± 0.7
C=C(F)C/C(=C\O)OC  22.0 ± 0.7

CC(C)=C(C)CCCCl  0.0
C=C(C)C(C)CCCCl  0.9 ± 0.6
C[C@H]1C[C@]1(C)CCCCl  7.2 ± 0.6

O=C1CCCC(=O)O1  0.0
O=C1CCC=C(O)O1  17.3 ± 0.3
O=C=CCCC(=O)O  20.3 ± 0.3
O=C1C[C@H]2C[C@@]2(O)O1  29.1 ± 0.3
C=CC(=O)OC(=C)O  36.6 ± 0.3